Calculated reactions, lowest barriers found (gas phase, electronic energies; products apart; closed-shell steps only; from a machine-learned potential, ±0.6 kcal/mol)

**COC(CF)CC#CN**

| product | barrier (kcal/mol) | reaction energy (kcal/mol) | kind |
|---|---|---|---|
| C=C(CC#CN)OC.F | 67 | 8 | loss of hydrogen fluoride |
| C=C=CN.CO/C=C\F | 68 | 26 |  |
| CO.NC#CC/C=C/F | 75 | 19 | loss of methanol |
| COC(CF)CC=C=N | 76 | -11 |  |